Calculated reactions (gas phase, electronic energies; closed-shell steps only; machine-learned potential)

CC/C(N)=C(/CC)PC
* CC/C(=P\C)C(N)CC, barrier 57.3 ± 0.6 kcal/mol
* C.C=C(PC)C(=N)CC, barrier 69.8 ± 0.6 kcal/mol
* C.C/C=C(\N)C(=P)CC, barrier 71.6 ± 0.6 kcal/mol
* C/C=C(\[NH3+])[C-](CC)PC, barrier 79.9 ± 0.6 kcal/mol
* CCC(PC)C1(N)CC1, barrier 81.4 ± 2.1 kcal/mol
* C.C=C(N)/C(CC)=P\C, barrier 82.4 ± 0.6 kcal/mol
* CC.CCC(=N)C#[PH]C, barrier 94.4 ± 0.6 kcal/mol
* CC.CCC(=C=N)PC, barrier 104.8 ± 0.6 kcal/mol